N#CC1CCC1 with 5 partners: lowest calculated barriers found (gas phase, electronic energies; relative to separate molecules; closed-shell steps only; ±2 kJ/mol)

| partner | products | barrier (kJ/mol) | reaction energy (kJ/mol) |
|---|---|---|---|
| hydrogen bromide | N=C(Br)C1CCC1 | 113 | -25 |
| N,N-dimethylvinylamine | CC(N=C=C1CCC1)N(C)C | 161 | +42 |
| hydrogen sulfide | N=C(S)C1CCC1 | 199 | -22 |
| methanol | COC(=N)C1CCC1 | 216 | -47 |
| hydrazine | N=C(NN)C1CCC1 | 233 | -65 |